Computed reactions, easiest found (gas phase, electronic energies; products apart; closed-shell steps only)

Reactions of C[C@@H](CF)C[C@@H](C)N
* C=C(C)CC(C)N.F, reaction energy 48 ± 2 kJ/mol, Ea = 269 ± 2 kJ/mol
* C/C=C/C(C)CF.N, reaction energy 63 ± 2 kJ/mol, Ea = 299 ± 2 kJ/mol
* C=CCC(C)CF.N, reaction energy 72 ± 2 kJ/mol, Ea = 312 ± 2 kJ/mol
* C[C@@H](N)[C@@H]1C[C@@H]1C.F, reaction energy 81 ± 2 kJ/mol, Ea = 325 ± 2 kJ/mol
* C.CC(CF)CC=N, reaction energy 65 ± 2 kJ/mol, Ea = 363 ± 9 kJ/mol
* CC(C)CF.CC=N, reaction energy 74 ± 2 kJ/mol, Ea = 430 ± 2 kJ/mol
* C.CC(/C=C/N)CF, reaction energy 74 ± 2 kJ/mol, Ea = 458 ± 2 kJ/mol
* CC[C@H](N)[C@@H](C)CF, reaction energy 6 ± 2 kJ/mol, Ea = 490 ± 2 kJ/mol